Computed activation energies (electronic energies, gas phase; relative to separate molecules; closed-shell steps only)

Start: CP(C)C.CS
→ C.CSP(C)C: barrier 73.4 ± 0.4 kcal/mol
→ C.CP(C)CS: barrier 89.6 ± 2.0 kcal/mol
→ CCP(C)C.S: barrier 95.7 ± 2.0 kcal/mol


Start: C=CCS.CP(C)C
→ CC(CS)CP(C)C: barrier 91.4 ± 0.6 kcal/mol
→ CP(C)CCCCS: barrier 92.5 ± 0.6 kcal/mol


Start: CC(=O)OCS.CP(C)C
→ C.CC(=O)OCSP(C)C: barrier 71.1 ± 0.7 kcal/mol
→ CP(C)CC(C)(O)OCS: barrier 82.3 ± 0.7 kcal/mol
→ CP(C)OC(C)(C)OCS: barrier 93.7 ± 0.7 kcal/mol


Start: CP(C)C.OCCCS
→ C.CP(C)SCCCO: barrier 73.8 ± 0.6 kcal/mol
→ C.CP(C)OCCCS: barrier 74.0 ± 0.6 kcal/mol